Calculated relative energies of isomers, kJ/mol (gas phase, no zero-point energy; best shapes found; ±3 kJ/mol)

isomer,energy
C=NN(C)C(=O)/C=N/CO,0
C=NN(C)/C(O)=C/N=C\O,11
CN1NCOC1=C=NCO,152
[CH]NN(C)C(=O)/C=N/CO,165

isomer,energy
C[C@H]1C[C@@H](Cl)N(C)C1=O,0
C[C@@H]1C(=O)N(C)C[C@@H]1Cl,18
COC1=N[C@H](Cl)C[C@@H]1C,88
CC1=C(O)N(C)C(Cl)C1,115
C/N=C(\Cl)CC(C)C=O,123
CNC(Cl)CC(C)=C=O,168